[R]C(=O)CC(=O)CC(C)=O ([1,3] hydrogen shift): computed barriers against R (gas phase, electronic energies; closed-shell steps only; lowest routes found; from a machine-learned potential)

R = fluoro: CC(=O)CC(=O)CC(=O)F → CC(=O)C/C(O)=C\C(=O)F

R,barrier / kcal/mol,reaction energy / kcal/mol
dimethylamino,65.2 ± 0.8,5.5 ± 0.8
bromo,58.5 ± 0.7,0.7 ± 0.7
fluoro,59.3 ± 0.7,1.1 ± 0.7
carboxy,59.7 ± 0.5,1.7 ± 0.5
H,58.5 ± 0.4,1.6 ± 0.4